Computed reactions, easiest found (gas phase, electronic energies; reactants and products apart; closed-shell steps only; machine-learned potential, ±0.6 kcal/mol)

Reactions of C=C1CN(O)C1.C=C1CN(O)N1

| product | reaction energy (kcal/mol) | barrier (kcal/mol) |
|---|---|---|
| ON1CC(CCC2=NN(O)C2)C1 | -33 | 28 |
| CC1(CC2=CN(O)C2)CN(O)N1 | -25 | 43 |

---

Reactions of C/C=C/[Si](C)(O)CCC

| product | reaction energy (kcal/mol) | barrier (kcal/mol) |
|---|---|---|
| C=CC.CCC[Si](C)=O | 42 | 60 |
| C/C=C/[Si](C)=O.CCC | 37 | 65 |
| C.C/C=C/[Si](=O)CCC | 37 | 68 |
| CCC[Si@@]1(C)O[C@@H]1CC | 31 | 76 |
| CCC[Si@@]1(C)O[C@H]1CC | 31 | 76 |
| C=[Si](O)/C=C/C.CCC | 53 | 89 |
| CC[C@@H]1CCC[Si@@]1(C)O | -11 | 99 |